Computed reactions and their energies (electronic energies, gas phase; reactants and products apart; closed-shell steps only)

N#CCc1ncccn1

| product | reaction energy (kJ/mol) |
|---|---|
| N#C/C=C1/N=CC=CN1 | 47 ± 3 |

COC=C=NC(Cl)(Br)SN=S

| product | reaction energy (kJ/mol) |
|---|---|
| CO/C=C(\N=C(/Cl)Br)SN=S | -93 ± 9 |

CC1=C(C)O/C(=C/N(C)O)C1

| product | reaction energy (kJ/mol) |
|---|---|
| C=C1O[C@]2(CN(C)O)C[C@]12C | 140 ± 3 |

CSCC[SiH2]CO

| product | reaction energy (kJ/mol) |
|---|---|
| CSCC[SiH](C)O | -226 ± 2 |
| C=[SiH]CCSC.O | 100 ± 2 |
| C=C[SiH2]CO.CS | 97 ± 2 |
| C=S.CC[SiH2]CO | 106 ± 2 |
| CSC(C)[SiH2]CO | -2 ± 2 |

CC1=C2CCN(CSS2)O1

| product | reaction energy (kJ/mol) |
|---|---|
| CC(=O)C1CCN=CSS1 | -243 ± 3 |
| CC1ON(C=S)CCC1=S | -70 ± 3 |
| C=C1ON(CS)CCC1=S | -6 ± 3 |

C=C1NC(=O)S1.O/C=C\CS

| product | reaction energy (kJ/mol) |
|---|---|
| C[C@]1([C@H](C=O)CS)NC(=O)S1 | -136 ± 3 |
| O=C1N=C(CC(O)CCS)S1 | -66 ± 3 |

CC(=O)Cc1nccc(C(C)=O)n1

| product | reaction energy (kJ/mol) |
|---|---|
| CC(=O)c1ccnc(/C=C(\C)O)n1 | 26 ± 4 |
| C=C=O.CC(=O)c1ccnc(C)n1 | 110 ± 4 |

CNC(C(=O)[SiH3])C(C)C

| product | reaction energy (kJ/mol) |
|---|---|
| C=N.CC(C)/C=C(\O)[SiH3] | 93 ± 3 |
| C/N=C\C(C)C.[C-]#[O+].[SiH4] | 100 ± 3 |
| C/N=C/C(C)C.O[C][SiH3] | 341 ± 3 |
| CC(C)=CC(=O)[SiH3].CN | 72 ± 3 |
| C/N=C\C(=O)[SiH3].CCC | 110 ± 3 |

BN1CC(C=C)[BH-](C)[OH+]1

| product | reaction energy (kJ/mol) |
|---|---|
| BN1CC1C=C.CBO | -132 ± 3 |

O=C(O)Cc1nccc(CCO)n1

| product | reaction energy (kJ/mol) |
|---|---|
| C=Cc1ccnc(CC(=O)O)n1.O | 52 ± 4 |
| Cc1nccc(CCO)n1.O=C=O | -17 ± 4 |
| C=O.Cc1ccnc(CC(=O)O)n1 | 87 ± 4 |
| O=C(O)C[C@H]1N=C[C@@H]2OCCC2=N1 | 117 ± 4 |

C=CS/N=C(\C)NC

| product | reaction energy (kJ/mol) |
|---|---|
| C=CSN/C(C)=N/C | 22 ± 2 |
| C.C=CSN=C=NC | 113 ± 2 |

C#C[C@](C)(C[C@H](C)N)OC

| product | reaction energy (kJ/mol) |
|---|---|
| C=C=C(C)CC(C)N.C=O | 33 ± 3 |
| C=C(C)N.C=C=C(C)OC | 62 ± 3 |
| C#CC(C)(CC=C)OC.N | 76 ± 3 |
| C#CC(C)(/C=C/C)OC.N | 73 ± 3 |
| C=C1N[C@@H](C)C[C@]1(C)OC | -136 ± 3 |